Lowest calculated barriers found (gas phase, no zero-point energy; relative to separate molecules; ±0.8 kcal/mol)

{
  "reactant": "FC1=NCNO1.O/C=C(/O)S",
  "reactions_kcal_mol": [
    {
      "product": "OC(=S)[C@H](O)[C@@]1(F)NCNO1",
      "reaction_energy": -35,
      "barrier": 7,
      "type": "addition"
    },
    {
      "product": "OC(=S)[C@H](O)[C@]1(F)NCNO1",
      "reaction_energy": -34,
      "barrier": 10,
      "type": "addition"
    },
    {
      "product": "O=C[C@](O)(S)[C@@]1(F)NCNO1",
      "reaction_energy": -24,
      "barrier": 20,
      "type": "addition"
    },
    {
      "product": "OC(=S)[C@H](O)N1CNO[C@@H]1F",
      "reaction_energy": -28,
      "barrier": 33,
      "type": "addition"
    }
  ]
}